[1,2] shift of a group, calculated (electronic energies, gas phase; closed-shell steps only; machine-learned potential, ±0.8 kcal/mol)

reaction energy in kcal/mol
C/C=C1/CONSC1=N → C/C=C1/COS(=N)C1=N: -11.0
N#CCc1cccnc1[N+](=O)[O-] → N#CCc1cccnc1ON=O: -6.9
CC[C@@H]1SCSN[C@@]1(C)CC → [CH2-][S+]1SNC(C)(CC)C1CC: 40.3
O=[N+]([O-])c1ccccn1 → O=NOc1ccccn1: -4.3
C=C(C)c1ncccc1[N+](=O)[O-] → C=C(C)c1ncccc1ON=O: -2.5
C=COCSNPC → C=COCS[PH](C)=N: -6.9
CC#Cc1ncccc1[N+](=O)[O-] → CC#Cc1ncccc1ON=O: -3.2
COOc1ncccc1[N+](=O)[O-] → COOc1ncccc1ON=O: -2.6
OC1CCCSS1 → OC1CCCS1=S: 11.6
O=[N+]([O-])c1cccnc1OS(=O)(=O)O → O=NOc1cccnc1OS(=O)(=O)O: -4.9
OCP1CCOCC1 → C=P1(O)CCOCC1: -6.3
CC(=O)Nc1cccnc1O[N+](=O)[O-] → CC(=O)Nc1cccnc1OON=O: 26.1